Ring opening, calculated barrier (electronic energies, gas phase; closed-shell steps only)

(barrier; kcal/mol)
CNC1(C#CBr)CC1=O → C=C([O-])/C(C#CBr)=[NH+]\C: 11.3 ± 0.6
CC1=NC(C)(CCS)N1O → C/C(CCS)=N\C(C)=N\O: 20.6 ± 0.7
CN1CSC1(C)NC=S → C=[N+](C)C(C)([S-])NC=S: 27.5 ± 0.6
O=NC(=O)C1=NCC1 → C=NC(=C)C(=O)N=O: 34.3 ± 2.1
C=C(SC)SC1=C(C)CC1C → C=C(SC)S/C(=C\C)C(=C)C: 36.3 ± 0.8
C=CCC1=NCC1(C)C → C=CCC(N=C)=C(C)C: 40.7 ± 0.6
COC1=CCC1CN → C=C/C(=C\CN)OC: 41.8 ± 0.6
C=C(C1=NCC=N1)C(C)Cl → [CH]/N=C(\N=C)C(=C)C(C)Cl: 62.7 ± 0.7